Lowest calculated barriers found (electronic energies, gas phase; products apart; machine-learned potential, ±0.4 kcal/mol)

reactant: CC(O)(S)CN
product: CC(=S)CN.O
barrier: 42.7 kcal/mol
reaction energy: +15.4 kcal/mol

reactant: CC(O)(S)CN
product: CC(=O)CN.S
barrier: 45.9 kcal/mol
reaction energy: +10.7 kcal/mol

reactant: CC(O)(S)CN
product: C/C(O)=C/N.S
barrier: 49.6 kcal/mol
reaction energy: +16.6 kcal/mol

reactant: CC(O)(S)CN
product: CC(O)=S.CN
barrier: 70.4 kcal/mol
reaction energy: +12.2 kcal/mol

reactant: CC(O)(S)CN
product: C=C(S)CN.O
barrier: 70.7 kcal/mol
reaction energy: +17.6 kcal/mol

reactant: CC(O)(S)CN
product: CC(=O)S.CN
barrier: 91.5 kcal/mol
reaction energy: +10.3 kcal/mol